[1,5] shift of a group, calculated (gas phase, no zero-point energy; closed-shell steps only; from a machine-learned potential)

reaction energy, barrier in eV
CN=C=C=C(S)SC | CN(C)C#CC(=S)S | -0.02 ± 0.03 | 3.28 ± 0.03
CC1=C(C(F)=S)C(C)C=C1 | CC1=CC=CC1(C)C(F)=S | 0.32 ± 0.03 | 2.17 ± 0.03
C=CC(C(=O)OC)S(C)=O | C=CC(C(=O)[O-])[S+](C)OC | 1.25 ± 0.03 | 3.19 ± 0.03
O=C/C=C\C[SiH3] | C=C/C=C\O[SiH3] | -0.58 ± 0.02 | 0.80 ± 0.02
CS(=O)(=O)/C=C/C[SiH3] | C=CC=S(C)(=O)O[SiH3] | 0.85 ± 0.02 | 2.47 ± 0.02
CC/C(=C/NC)N=O | CC/C(C=N)=N/OC | -0.17 ± 0.02 | 2.88 ± 0.03
COC(=O)/C(C=O)=C/CS | C=C/C(=C\OS)C(=O)OC | 1.20 ± 0.03 | 2.48 ± 0.09
CC1=C(C(F)=S)C(C)C=C1 | CC1=CC(C)C=C1C(F)=S | 0.15 ± 0.03 | 1.77 ± 0.03
NC(=O)/C=C\C[SiH3] | C=C/C=C(/N)O[SiH3] | 0.03 ± 0.02 | 1.02 ± 0.02
COC(=O)/C=C\C[SiH3] | C=C/C=C(/OC)O[SiH3] | 0.10 ± 0.02 | 1.21 ± 0.03
CC1(C)OC=CC(=S)C1F | CC1(C)S/C(=C/C=O)C1F | 0.31 ± 0.03 | 2.86 ± 0.09
CC(N)(N)C1S/C1=C/C=O | CC(N)(N)C1OC=CC1=S | -0.62 ± 0.03 | 0.84 ± 0.03